Computed reactions, easiest found (gas phase, no zero-point energy)

{
  "reactant": "CC#C[C@H]1C[C@H](C)[SiH2]1",
  "reactions_kcal_mol": [
    {
      "product": "CC1=C=CCC(C)[SiH2]1",
      "barrier": 36,
      "reaction_energy": -3,
      "error": 1,
      "type": "[1,3] shift of a group"
    },
    {
      "product": "CC1=C=C[SiH2]C(C)C1",
      "barrier": 55,
      "reaction_energy": -4,
      "error": 2,
      "type": "[1,3] shift of a group"
    },
    {
      "product": "C=C=C=CCC(C)[SiH3]",
      "barrier": 65,
      "reaction_energy": 17,
      "error": 1
    }
  ]
}